Calculated reactions (gas phase, no zero-point energy; relative to separate molecules; closed-shell steps only; from a machine-learned potential)

reactant: CCCN1CSC(C)=C=N1
product: C=NCCC.CC(=S)C#N
barrier: 10.1 ± 0.8 kcal/mol

reactant: C[C@H](Cl)[C@@](C)(CO)NS
product: C=CC(C)(CO)NS.Cl
barrier: 51.4 ± 0.6 kcal/mol

reactant: C[C@H](Cl)[C@@](C)(CO)NS
product: C=C(NS)C(C)Cl.CO
barrier: 82.6 ± 2.1 kcal/mol

reactant: C[C@H](Cl)[C@@](C)(CO)NS
product: C=O.C[C@H](Cl)[C@H](C)NS
barrier: 96.2 ± 0.6 kcal/mol

reactant: C[C@H](Cl)[C@@](C)(CO)NS
product: C/C(=N\S)C(C)Cl.CO
barrier: 96.2 ± 0.6 kcal/mol

reactant: C[C@H](Cl)[C@@](C)(CO)NS
product: C/C(CO)=N/S.CCCl
barrier: 100.8 ± 0.6 kcal/mol

reactant: CC#CC(C)(C[SiH3])CCN
product: C/C=C1\[SiH2]CC1(C)CCN
barrier: 53.2 ± 0.7 kcal/mol

reactant: CC#CC(C)(C[SiH3])CCN
product: C=[SiH2].CC=C=C(C)CCN
barrier: 62.8 ± 0.7 kcal/mol

reactant: CC#CC(C)(C[SiH3])CCN
product: C=CC(C)(C#CC)C[SiH3].N
barrier: 68.5 ± 0.7 kcal/mol

reactant: CC#CC(C)(C[SiH3])CCN
product: C/C=C1\NCCC1(C)C[SiH3]
barrier: 83.1 ± 2.1 kcal/mol

reactant: C[C@H]1N=CN[C@@H]1Cl
product: CC1C=NC=N1.Cl
barrier: 29.2 ± 0.5 kcal/mol

reactant: C[C@H]1N=CN[C@@H]1Cl
product: Cc1c[nH]cn1.Cl
barrier: 31.9 ± 0.5 kcal/mol

reactant: C[C@H]1N=CN[C@@H]1Cl
product: CC1=NC=NC1Cl.[H][H]
barrier: 74.0 ± 0.5 kcal/mol

reactant: C[C@H]1N=CN[C@@H]1Cl
product: [C-]#[N+][C@H](C)[C@H](N)Cl
barrier: 78.8 ± 0.5 kcal/mol

reactant: C[C@H]1N=CN[C@@H]1Cl
product: C.ClC1C=NC=N1
barrier: 89.5 ± 0.5 kcal/mol

reactant: C[C@H]1N=CN[C@@H]1Cl
product: C/C(CCl)=N/C=N
barrier: 89.6 ± 0.5 kcal/mol

reactant: CCN[Si@H](OC)O[C@H](C)[SiH3]
product: CCN[SiH](OC)O[SiH2]CC
barrier: 52.1 ± 0.7 kcal/mol

reactant: CCN[Si@H](OC)O[C@H](C)[SiH3]
product: CCO[SiH](OC)N([SiH3])CC
barrier: 60.5 ± 0.7 kcal/mol

reactant: CCN[Si@H](OC)O[C@H](C)[SiH3]
product: CCN[Si@H](OC)[OH+][C@H](C)[SiH2-]
barrier: 65.1 ± 0.7 kcal/mol

reactant: CCN[Si@H](OC)O[C@H](C)[SiH3]
product: C.CCN[Si@@H]1O[SiH2][C@@H](C)O1
barrier: 74.9 ± 0.7 kcal/mol

reactant: CCN[Si@H](OC)O[C@H](C)[SiH3]
product: C.CCN[Si](=O)OC(C)[SiH3]
barrier: 83.0 ± 0.7 kcal/mol

reactant: C=CC(=S)C=S.N=C(N)O
product: CC(NC(N)=O)C(=S)C=S
barrier: 26.0 ± 0.7 kcal/mol

reactant: C=CC(=S)C=S.N=C(N)O
product: CC(NC(=N)O)C(=S)C=S
barrier: 41.7 ± 0.7 kcal/mol

reactant: C=CC(=S)C=S.N=C(N)O
product: CC(OC(=N)N)C(=S)C=S
barrier: 51.5 ± 0.7 kcal/mol

reactant: CNC(OCCO)C(C)C
product: C=O.CNC(OC)C(C)C
barrier: 103.9 ± 0.7 kcal/mol

reactant: CNC(OCCO)C(C)C
product: C/N=C\OCCO.CCC
barrier: 104.9 ± 0.7 kcal/mol

reactant: CNC(OCCO)C(C)C
product: C/N=C/OCCO.CCC
barrier: 106.7 ± 0.7 kcal/mol

reactant: N#C[C@]1(N)[C@H]2C[C@H]21
product: C=C/C=C(\N)C#N
barrier: 41.2 ± 0.5 kcal/mol

reactant: N#C[C@]1(N)[C@H]2C[C@H]21
product: N#CC(=N)C1CC1
barrier: 41.2 ± 0.5 kcal/mol

reactant: N#C[C@]1(N)[C@H]2C[C@H]21
product: C=C/C=C(/N)C#N
barrier: 64.4 ± 2.1 kcal/mol

reactant: CC[C@]1(C(N)=O)N2C[Si@@H]21
product: CC[C@]1(C(=N)O)N2C[Si@@H]21
barrier: 47.8 ± 0.6 kcal/mol

reactant: CO[C@]1(O)CCP2C[C@@]21C
product: CC12CP1CCC2=O.CO
barrier: 43.0 ± 0.7 kcal/mol

reactant: CO[C@]1(O)CCP2C[C@@]21C
product: COC1(O)CCPC=C1C
barrier: 55.6 ± 2.1 kcal/mol

reactant: CO[C@]1(O)CCP2C[C@@]21C
product: C=C1CPCCC1(O)OC
barrier: 66.0 ± 2.1 kcal/mol

reactant: CO[C@]1(O)CCP2C[C@@]21C
product: C=O.CC12CP1CCC2=O.[H][H]
barrier: 70.1 ± 0.7 kcal/mol

reactant: CO[C@]1(O)CCP2C[C@@]21C
product: CCP1CC1(C)C(=O)OC
barrier: 77.9 ± 0.7 kcal/mol

reactant: CO[C@]1(O)CCP2C[C@@]21C
product: COC(=O)CCP1CC1C
barrier: 79.3 ± 0.7 kcal/mol

reactant: CSC#CCCl.Cc1coc(Br)c1
product: CSC1=C(CCl)[C@]2(Br)C=C(C)[C@H]1O2
barrier: 18.7 ± 0.9 kcal/mol

reactant: CSC#CCCl.Cc1coc(Br)c1
product: CC1=C[C@H](Br)O[C@H]1CSC#CCCl
barrier: 57.5 ± 0.9 kcal/mol

reactant: CSC#CCCl.Cc1coc(Br)c1
product: CC1=CC(Br)(CSC#CCCl)OC1
barrier: 60.3 ± 0.9 kcal/mol

reactant: CSC#CCCl.Cc1coc(Br)c1
product: CC1=CO[C@](C)(Br)[C@H]1C(=C=S)CCl
barrier: 64.8 ± 2.2 kcal/mol

reactant: CSC#CCCl.Cc1coc(Br)c1
product: C[C@H]1OC(Br)=C[C@@]1(C)C(=C=S)CCl
barrier: 73.2 ± 2.2 kcal/mol

reactant: C[SiH2]COC(O)C(C)C
product: CC(C)C=O.C[SiH2]CO
barrier: 45.1 ± 0.6 kcal/mol

reactant: C[SiH2]COC(O)C(C)C
product: CC(C)C(O)O[SiH](C)C
barrier: 66.2 ± 0.6 kcal/mol

reactant: C[SiH2]COC(O)C(C)C
product: CC(C)=CO.C[SiH2]CO
barrier: 71.0 ± 0.6 kcal/mol

reactant: C[SiH2]COC(O)C(C)C
product: CCC.C[SiH2]COC=O
barrier: 89.8 ± 0.6 kcal/mol

reactant: C[SiH2]COC(O)C(C)C
product: CC(C)C(=O)O.C[SiH2]C
barrier: 100.2 ± 0.6 kcal/mol